Computed reactions and their energies (gas phase, no zero-point energy; reactants and products apart; closed-shell steps only)

reactant: CC(C)(C)C/C(C=O)=[N:1]\[OH:2]
product: CC(C)(C)C/C(=C/[O-])[NH+:1]=[O:2]
bonds: broken O2–H3; formed N1–H3
reaction energy: 7.0 ± 0.7 kcal/mol

reactant: C[C:3](C)([CH2:1]/C(C=O)=[N:2]\O)[CH3:4]
product: C[C:3](C)=[CH2:4].O=CC(=[CH2:1])[NH:2]O
bonds: broken C1–C3, C4–H5; formed N2–H5
reaction energy: 35.8 ± 0.7 kcal/mol

reactant: C[C:3](C)(C)[CH2:1]/C(C=O)=N\[OH:2]
product: C[CH:3](C)C.O=CC(N=[O:2])=[CH2:1]
bonds: broken C1–C3, O2–H4; formed C3–H4
reaction energy: 44.9 ± 2.1 kcal/mol

reactant: CC(C)(C)C/[C:1](C=O)=N\[OH:2]
product: CC(C)(C)C[CH:1](C=O)N=[O:2]
bonds: broken O2–H3; formed C1–H3
reaction energy: 23.0 ± 0.7 kcal/mol

* * *

reactant: O/[N:2]=C\[CH2:1][CH2:3][NH2:4]
product: O[NH:2]C=[CH2:1].[CH2:3]=[NH:4]
bonds: broken C1–C3, N4–H5; formed N2–H5
reaction energy: 35.6 ± 0.4 kcal/mol

reactant: NCC/C=[N:1]\[OH:2]
product: NCC/C=[NH+:1]\[O-:2]
bonds: broken O2–H3; formed N1–H3
reaction energy: 9.6 ± 0.4 kcal/mol

reactant: N[CH2:3][CH2:1]/C=N\[OH:2]
product: C(N=[O:2])=[CH2:1].N[CH3:3]
bonds: broken C1–C3, O2–H4; formed C3–H4
reaction energy: 39.5 ± 0.4 kcal/mol

reactant: NCC/[CH:1]=[N:2]\O
product: NCC[C:1][NH:2]O
bonds: broken C1–H3; formed N2–H3
reaction energy: 39.8 ± 0.4 kcal/mol

* * *

reactant: Cc1ccc(/C(CF)=N\[OH:1])[cH:2]c1
product: CC1=C[CH2:2]/C(=C(/CF)N=[O:1])C=C1
bonds: broken O1–H3; formed C2–H3
reaction energy: 40.4 ± 2.2 kcal/mol

* * *

reactant: C[C@H](P)C(C)(C)[C@@H:1]([OH:2])[F:3]
product: CC(P)C(C)(C)[CH:1]=[O:2].[FH:3]
bonds: broken C1–F3, O2–H4; formed F3–H4
reaction energy: 10.7 ± 0.6 kcal/mol

reactant: C[C@H:1]([PH2:2])[C:3](C)(C)[C@@H](O)F
product: C[CH:1]=[PH:2].C[CH:3](C)C(O)F
bonds: broken C1–C3, P2–H4; formed C3–H4
reaction energy: 20.3 ± 0.6 kcal/mol

reactant: C[C@H](P)[C:1](C)(C)[C@H:2](F)[OH:3]
product: CC(P)[CH:1](C)C.F[CH:2]=[O:3]
bonds: broken C1–C2, O3–H4; formed C1–H4
reaction energy: 8.8 ± 0.6 kcal/mol

* * *

reactant: C=C[NH:3]C(C)=[NH:4].C[Si]1(O)C[C:1]1=[S:2]
product: C=C/[N:3]=C(/C)[NH:4][S:2][C@@H:1]1C[Si@@]1(C)O
bonds: broken N3–H5; formed C1–H5, S2–N4
reaction energy: -18.5 ± 0.8 kcal/mol

* * *

reactant: C=C(Br)C#C[C:1](/C=C/O)([NH2:2])[OH:3]
product: C=C(Br)C#C[C:1](/C=C/O)=[O:3].[NH3:2]
bonds: broken C1–N2, O3–H4; formed N2–H4
reaction energy: 1.0 ± 0.8 kcal/mol

reactant: C=C(Br)C#C[C:1](/C=C/O)([NH2:2])[OH:3]
product: C=C(Br)C#C[C:1](/C=C/O)=[NH:2].[OH2:3]
bonds: broken C1–O3, N2–H4; formed O3–H4
reaction energy: 4.3 ± 0.8 kcal/mol

reactant: C=C(Br)[C:1]#[C:2]C(N)(O)/[CH:3]=C/[OH:4]
product: C=C(Br)/[CH:1]=[C:2]1\[C@@](N)(O)[C@@H:3]1C=[O:4]
bonds: broken O4–H5; formed C1–H5, C2–C3
reaction energy: -10.3 ± 0.8 kcal/mol

reactant: C=C(Br)[C:1]#[C:2]C(N)(O)/[CH:3]=C/[OH:4]
product: C=C(Br)/[CH:1]=[C:2]1\[C@@](N)(O)[C@H:3]1C=[O:4]
bonds: broken O4–H5; formed C1–H5, C2–C3
reaction energy: -10.8 ± 0.8 kcal/mol

reactant: C=C(Br)C#C[C:1](N)([OH:2])/[CH:3]=C/O
product: C=C(Br)C#C[C:1](N)=[O:2].OC=[CH2:3]
bonds: broken C1–C3, O2–H4; formed C3–H4
reaction energy: -2.7 ± 0.8 kcal/mol